Addition, calculated barrier (gas phase, no zero-point energy; relative to separate molecules; closed-shell steps only; machine-learned potential)

(barrier; kcal/mol)
CC(N)=O.[N-]=[N+]=N → CC(N)(O)N=[N+]=[N-]: 19.3 ± 0.5
BrC#CC1CN1.CC=C=C=CO → CC=C=C(C=O)/C(=C/Br)C1CN1: 25.6 ± 0.9
CC(N)=O.NN → CC(N)(O)NN: 35.3 ± 0.4
C=CCCC(N)=O.[SiH4] → C=CCCC(N)O[SiH3]: 36.0 ± 0.6
CNC.NC(=O)Cc1ccc(F)cc1 → CN(C)C(N)(O)Cc1ccc(F)cc1: 38.7 ± 1.0
CC(=O)OCC(N)=O.CO → COC(C)(O)OCC(N)=O: 38.8 ± 0.7
C=COC.COC(=O)NC(C)=O → COC(=O)/N=C(/C)OC(C)OC: 39.9 ± 0.8
CC(=O)NN.NO → CC(O)(NN)NO: 42.2 ± 0.5
Br.NC(=O)Cc1ccc(Cl)cc1 → NC(=O)CC1=CC=C(Cl)CC1Br: 43.9 ± 0.9
CC(=O)Nc1cccs1.c1ccoc1 → CC(=O)/N=C1/SC=C[C@H]1[C@@H]1C=COC1: 44.4 ± 1.0
CC(N)=O.c1cc[nH]c1 → CC(=N)OC1CC=CN1: 46.4 ± 0.6
C=CO.CC(=O)NOC(C)=O → CC(=O)O/N=C(/C)OCCO: 56.4 ± 0.8
C#N.CC(=O)NF → CC(=O)N(F)C=N: 59.9 ± 0.5
C=C/C=C/OC.CCCC(N)=O → C=CC(COC)OC(=N)CCC: 62.1 ± 0.8
CC(N)=O.P → CC(N)OP: 69.8 ± 0.4